Isomers by computed energy, kcal/mol (gas phase, no zero-point energy; best shapes found; machine-learned potential, ±0.6 kcal/mol)

isomer,energy
N=CC1=C(/C=C\F)C1=S,0.0
NC#CC(=C=S)/C=C\F,4.5
N=C=C1C(=C=S)C1CF,19.6
NC1=C2C(=S)C12/C=C\F,22.6
N=C=C1C(S)=C1/C=C\F,29.8

isomer,energy
C[C@@H]1[C@@H](C)CS[C@H]1C,0.0
C[C@H]1CC[C@@H](C)SC1,0.4
C=CC(C)CSCC,23.5

isomer,energy
C=C(CC)/C(C)=N/C,0.0
C=NC/C(=C/C)CC,6.7
CCC1=C(C)N(C)C1,16.0

isomer,energy
C=C(C=N)COC,0.0
COCC(C)=C=N,8.9
COCC1=C(N)C1,34.6

isomer,energy
C=C1C(=C=O)CNC1C,0.0
C=C=C1CNC(C)C1=O,7.3
O=C1C2=C1CNCCC2,20.3
C#CC(=C=O)CNCC,31.5
C=C1C(=O)/C1=C\NCC,37.6
C=C1C(=O)/C1=C/NCC,39.5
C#CC1(C=O)CN1CC,44.5

isomer,energy
[C-]#[N+]CC(C)(N)F,0.0
C[C@](N)(F)[C@H]1C=N1,20.2
C[C@@]1(F)N[C@H]2N[C@H]21,29.3
CC1(F)[NH2+]/C1=C\[NH-],50.4

isomer,energy
O=CC(SBr)=C1CCCC1,0.0
S=C1C(Br)OC12CCCC2,16.8
BrSC1=COC12CCCC2,21.8

isomer,energy
CC(OCON)C(=O)C(N)=S,0.0
CC(OCON)C(=O)C(=N)S,11.7
C[C@H](OCON)[C@@]1(O)NC1=S,35.4

isomer,energy
CCCCC(=O)ON,0.0
C[C@H]1CC[C@@H](ON)O1,14.1
CCC/C=C(\O)ON,26.1
CCCCC(=O)[NH2+][O-],34.1

isomer,energy
NC1=CCSC1Br,0.0
NC1=CSCC1Br,0.4
C/C(Br)=C(/N)C=S,10.9
N[C@]1(C=S)C[C@H]1Br,28.4